Calculated barriers (gas phase, no zero-point energy; closed-shell steps only; ±2 kJ/mol)

C=C1[SiH2]CC=C1O
- C=C1[SiH2]CCC1=O: Ea = 264 kJ/mol  ([1,3] hydrogen shift)
- C=C1[SiH-]CCC1=[OH+]: Ea = 289 kJ/mol  (hydrogen shift)
- CC1=C(O)C=C[SiH2]1: Ea = 329 kJ/mol  ([1,5] hydrogen shift)
- OC1=C2CC1C[SiH2]2: Ea = 342 kJ/mol  (ring closure (ring of 4))
- CC1=C(O)[C@@H]2C[Si@H]12: Ea = 362 kJ/mol

C[C@@H]1C=C[C@@](F)(Cl)C1
- CC1=CC=C(F)C1.Cl: Ea = 167 kJ/mol  (loss of hydrogen chloride)
- C[C@H]1CC(F)=C[C@@H]1Cl: Ea = 186 kJ/mol  ([1,3] shift of a group)
- CC1C=CC(F)=C1.Cl: Ea = 192 kJ/mol  (loss of hydrogen chloride)
- C[C@H]1C[C@@]2(F)[C@@H]1[C@H]2Cl: Ea = 223 kJ/mol
- CC1C=CC(Cl)=C1.F: Ea = 246 kJ/mol  (loss of hydrogen fluoride)
- C[C@H]1CC(Cl)=C[C@H]1F: Ea = 253 kJ/mol  ([1,3] shift of a group)